Calculated relative energies of isomers, kJ/mol (gas phase, no zero-point energy; best shapes found; ±1.8 kJ/mol)

| isomer | energy |
|---|---|
| CNCC(C)=N | 0 |
| C/N=C/C(C)N | 1 |
| CN/C=C(\C)N | 18 |
| C=[NH+][CH-]C(C)N | 138 |
| CN/[C-]=C(\C)[NH3+] | 274 |